Isomers by computed energy, kcal/mol (gas phase, no zero-point energy; best shapes found; machine-learned potential)

C=C(CC)/C(C)=N\C  0.0
C=C(CC)C(=C)NC  0.8 ± 0.6
CCC1(C)C/C1=N/C  18.5 ± 0.6

---

C=COB(O)S  0.0
O=CCB(O)S  15.4 ± 0.4
OB1CC(S)O1  15.4 ± 0.4
O/C=C\B(O)S  19.0 ± 0.4

---

CCN(C)C#CC(C)C  0.0
CCN(C)/C=C1/CC1C  1.2 ± 0.7
C=[N+](/[C-]=C/C(C)C)CC  26.2 ± 0.6

---

CCC1=CN=C(C)C1  0.0
C/C=C1\C=NC(C)C1  3.6 ± 0.6
C=C/N=C\C(=C)CC  28.2 ± 0.6
C/C=N/C=C1\CC1C  40.1 ± 0.6

---

C=N/N=C\C(=C)NS  0.0
C=C1CN=NCN1S  0.2 ± 0.6
CC1=[N+](S)[CH-]N=NC1  7.9 ± 0.6
C=NN1CC(=NS)C1  12.2 ± 0.6
C=C(C/N=N\C)N=S  27.1 ± 2.1

---

NCN=C(CS)CS  0.0
NCN/C(=C/S)CS  0.8 ± 0.6
NC/[NH+]=C(/C[S-])CS  13.3 ± 0.6